Isomers by computed energy, kcal/mol (gas phase, no zero-point energy; best shapes found; machine-learned potential)

| isomer | energy |
|---|---|
| C/C(O)=C/C(=O)CCCO | 0.0 |
| CC(=O)/C=C(\O)CCCO | 1.5 ± 0.4 |
| C/C(O)=C/C(O)=C/CCO | 19.7 ± 0.4 |
| CC(O)=C=C(O)CCCO | 40.2 ± 0.4 |

---

| isomer | energy |
|---|---|
| O=C(CC(F)(F)F)C1C=CC=C1O | 0.0 |
| C#CC/C(O)=C/C(=O)CC(F)(F)F | 18.5 ± 0.9 |
| C#CCC(=O)/C=C(\O)CC(F)(F)F | 18.9 ± 0.9 |
| C#CC/C(O)=C/C(O)=C\C(F)(F)F | 37.2 ± 0.9 |

---

| isomer | energy |
|---|---|
| O=C/C=C(O)/C=C\O | 0.0 |
| O=CCC(=O)/C=C\O | 1.6 ± 0.3 |
| O=C/C=C(\O)CC=O | 2.3 ± 0.3 |
| O=C(/C=C\O)/C=C/O | 3.8 ± 0.3 |
| O=CC1OCCC1=O | 9.4 ± 0.3 |
| O=C1CC(=O)C1CO | 16.3 ± 0.3 |
| O=CCC(O)=C=CO | 38.2 ± 0.3 |

---

| isomer | energy |
|---|---|
| CCCC(=O)/C=C\O | 0.0 |
| CCC/C(O)=C/C=O | 0.5 ± 0.3 |
| CCCC(=O)CC=O | 5.6 ± 0.3 |
| CC/C=C(O)/C=C\O | 16.4 ± 0.3 |